[R]C(=C)C with hydrogen chloride (addition): calculated barriers against R (gas phase, no zero-point energy; relative to separate molecules; lowest routes found)

R = difluoromethyl: C=C(C)C(F)F.Cl → CC(CCl)C(F)F

barrier, kJ/mol
C=C(C)c1ccncc1.Cl → CC(CCl)c1ccncc1: 181 ± 3
C=C(C)CN.Cl → CC(CN)CCl: 175 ± 2
C=C(C)C#N.Cl → CC(C#N)CCl: 202 ± 2
C=C(C)CCO.Cl → CC(CCl)CCO: 175 ± 2
C=CC.Cl → CCCCl: 175 ± 1
C=C(C)O.Cl → CC(O)CCl: 210 ± 2
C=C(C)C.Cl → CC(C)CCl: 178 ± 2
C=C(C)C1CC1.Cl → CC(CCl)C1CC1: 174 ± 2
C=C(C)C(F)F.Cl → CC(CCl)C(F)F: 191 ± 2
C=C(C)C(=O)O.Cl → CC(CCl)C(=O)O: 187 ± 2
C=C(C)c1ccc(F)cc1.Cl → CC(CCl)c1ccc(F)cc1: 186 ± 3